Calculated reactions (gas phase, no zero-point energy)

Reactions of O=NC1C=C(S)OC1

| product | barrier (kJ/mol) |
|---|---|
| O=NC1COC(=S)C1 | 214 ± 2 |
| [O-]/N=C1/COC(=[SH+])C1 | 256 ± 2 |
| O/N=C1\C=C(S)OC1 | 266 ± 2 |
| C/C(=C\C(=O)S)N=O | 278 ± 2 |

Reactions of O=C(OF)C1=C2CB2CN1

| product | barrier (kJ/mol) |
|---|---|
| C=C1[B+]CN/C1=C(\[O-])OF | 75 ± 9 |
| O=C(F)OC1=C2CB2CN1 | 76 ± 9 |
| FB1CC#CNC1.O=C=O | 134 ± 9 |

Reactions of C=CC(N)(O)[SiH3]

| product | barrier (kJ/mol) |
|---|---|
| C=CC(=O)[SiH3].N | 167 ± 2 |
| C=CC(=N)[SiH3].O | 216 ± 2 |
| C[C@@H]1O[C@]1(N)[SiH3] | 303 ± 2 |
| C[C@@H]1N[C@@]1(O)[SiH3] | 307 ± 2 |
| C=C.N=C(O)[SiH3] | 392 ± 2 |

Reactions of O=C1C(S)=CN=C1F

| product | barrier (kJ/mol) |
|---|---|
| OC1=C(F)N=CC1=S | 133 ± 11 |
| FC12N=CC(S)=C1O2 | 311 ± 3 |
| FC1=C2OC2(S)C=N1 | 327 ± 9 |